Easiest reactions found, calculated (gas phase, no zero-point energy; reactants and products apart; closed-shell steps only)

reaction, barrier, reaction energy (kJ/mol)
O=NC#CCCCl>>[O-][N+]#C/C=C\CCl  174 ± 2  -130 ± 2
O=NC#CCCCl>>[O-][N+]#CC1(Cl)CC1  238 ± 2  -78 ± 2
O=NC#CCCCl>>C=CC#CN=O.Cl  260 ± 2  68 ± 2
O=NC#CCCCl>>N#CC(=O)CCCl  274 ± 2  -361 ± 2
O=NC#CCCCl>>ON=C=C1CC1Cl  278 ± 9  -9 ± 2
C=C(CC)/C(Br)=C/C>>CCC1=C(Br)C(C)C1  168 ± 2  19 ± 2
C/C=C(O)/C(=C/C)NO>>C=CC(=N)/C(O)=C/C.O  170 ± 9  -127 ± 3
C1=CNCN=1.O=C1CON1>>C1=NCNC1OC1=CON1  34 ± 3  -182 ± 3
C1=CNCN=1.O=C1CON1>>C=O.O=C=NC1C=NCN1  115 ± 9  -453 ± 3
CN=C=NC(=O)C1=CCC1C>>C=C/C(=C/C)C(=O)N=C=NC  142 ± 3  -20 ± 3
CN=C=NC(=O)C1=CCC1C>>C=C/C(=C\C)C(=O)N=C=NC  162 ± 3  -31 ± 3
C[Si](C)(S)CN.N=CCO[C-]1C2O[S+]12>>C[Si](C)(S)CNC1(OCC=N)COS1  209 ± 4  -102 ± 4
CC1=C2CC12N.OCN=C=NO>>CC1=C(N)CC12/C(=N/O)N2CO  10 ± 4  -230 ± 4
C#CC1=CC1.C#CNOC#C>>C#CNOC1=CC2CC2=C=C1  121 ± 3  -277 ± 3
C#CC1=CC1.C#CNOC#C>>C#CNOC1=CC=C=C2CC21  124 ± 3  -273 ± 3
C=NOC1CC(Br)=CO1>>BrC1=C[C@@H]2ONC[C@H]1O2  216 ± 3  3 ± 3
C=NOC1CC(Br)=CO1>>C=NC(Br)(C=O)CC=O  228 ± 9  -137 ± 3
C=NOC1CC(Br)=CO1>>Brc1ccoc1.CN=O  231 ± 3  80 ± 3
C=NOC1CC(Br)=CO1>>C#N.OC1CC(Br)=CO1  237 ± 3  -109 ± 3
C=NOC1CC(Br)=CO1>>Brc1ccoc1.C=NO  251 ± 3  26 ± 3
C=NOC1CC(Br)=CO1>>C=NOC/C=C(/Br)C=O  263 ± 3  34 ± 3
C=NOC1CC(Br)=CO1>>C=NO/C=C/C(Br)C=O  289 ± 3  22 ± 3
C=C(Cl)[C@@H]1CN[C@@](C)(O)C1>>C=C(Cl)C(CN)CC(C)=O  154 ± 3  14 ± 3
C=C(Cl)[C@@H]1CN[C@@](C)(O)C1>>C=C(Cl)C1CN=C(C)C1.O  204 ± 3  37 ± 3
C=C(Cl)[C@@H]1CN[C@@](C)(O)C1>>C=C1CC(C(=C)Cl)CN1.O  214 ± 3  69 ± 3
C=C(Cl)[C@@H]1CN[C@@](C)(O)C1>>C=C(Cl)C1C=C(C)NC1.O  215 ± 3  62 ± 3
C=C(Cl)[C@@H]1CN[C@@](C)(O)C1>>C#C[C@@H]1CN[C@@](C)(O)C1.Cl  302 ± 3  135 ± 3
C=C(Cl)[C@@H]1CN[C@@](C)(O)C1>>C=C=C1CNC(C)(O)C1.Cl  310 ± 3  129 ± 3
C=C(Cl)[C@@H]1CN[C@@](C)(O)C1>>C.C=C(Cl)C1CNC(=O)C1  326 ± 3  -20 ± 3
C=C(Cl)[C@@H]1CN[C@@](C)(O)C1>>C=C(Cl)C(C)CNC(C)=O  367 ± 3  -44 ± 3
C=C(Cl)[C@@H]1CN[C@@](C)(O)C1>>C=NC(C)(O)CCC(=C)Cl  436 ± 3  65 ± 3
CC1(C#N)SON1O>>CC1(C#N)N(O)S1=O  54 ± 9  -129 ± 2
CC1(C#N)SON1O>>CC(=C=N)SON=O  105 ± 2  -38 ± 2
CC1(C#N)SON1O>>C/C(C#N)=[S+]\O[N-]O  124 ± 9  92 ± 9
CC1(C#N)SON1O>>CC(=S)C#N.O=NO  124 ± 9  -102 ± 2
CCB(CC)/C(C)=N\OC>>C=C=NOC.CCBCC  243 ± 3  225 ± 3